Calculated reactions, lowest barriers found (electronic energies, gas phase; products apart; machine-learned potential, ±0.7 kcal/mol)

{
 "reactant": "CN1[C@@H]2C[C@H](CO)C[C@H]1N2",
 "reactions_kcal_mol": [
  {
   "product": "C/N=C/CC(CO)CC=N",
   "barrier": 44.5,
   "reaction_energy": -8.0
  },
  {
   "product": "CN[C@@H]1C[C@H](CO)C=CN1",
   "barrier": 69.5,
   "reaction_energy": -14.8
  },
  {
   "product": "C=O.CN1[C@@H]2CCC[C@H]1N2",
   "barrier": 74.4,
   "reaction_energy": 21.6,
   "type": "loss of formaldehyde"
  },
  {
   "product": "C=C1C[C@@H]2N[C@H](C1)N2C.O",
   "barrier": 76.2,
   "reaction_energy": 11.0,
   "type": "loss of water"
  }
 ]
}